[1,2] hydrogen shift, calculated (electronic energies, gas phase; closed-shell steps only)

(barrier, reaction energy; kJ/mol)
C/C(=N\S)C(S)(CCl)CCN>>C/C(=[NH+]\[S-])C(S)(CCl)CCN  202 ± 3  20 ± 3
NC1=C(F)CSC1=S>>Nc1c(F)c[sH+]c1[S-]  268 ± 2  196 ± 2
CN1C=C(Cl)O[Si]1(N)C(N)=S>>CN1[C][C@@H](Cl)O[Si@@]1(N)C(N)=S  254 ± 3  106 ± 3
C=NO[C@@H]1CC[C@@H](CC)C1=C>>[CH]NO[C@@H]1CC[C@@H](CC)C1=C  331 ± 3  172 ± 3
BC(C)(C)N=C=CN(C)C>>BC(C)(C)N=C=C[NH+]([CH2-])C  338 ± 3  262 ± 3
CC(N=O)C1=CCCC1=N>>C/C(=[NH+]/[O-])C1=CCCC1=N  194 ± 3  -43 ± 3
C/N=C(\C(C)=O)C(C)(C)CF>>C=[NH+]/C(=C(/C)[O-])C(C)(C)CF  287 ± 3  80 ± 3
NC#C/C(S)=C(\N)CBr>>[NH-]C=C=C(S)C(=[NH2+])CBr  302 ± 3  126 ± 3
NC1=C(F)CSC1=S>>NC1=C([S-])[S+]=CC1F  249 ± 2  180 ± 9
SCC#CCl>>S/C=C\[C]Cl  299 ± 2  119 ± 8
C/C(Br)=N\C#CN>>C/C(Br)=N/[C]C=N  301 ± 2  49 ± 2
O=C=C1BCNC1>>O=C=C1[BH2-]C=[NH+]C1  89 ± 2  65 ± 2